Computed activation energies (electronic energies, gas phase; ±0.03 eV)

# CC1=C(N)N(C)[C@]2(C#N)C[C@H]12

| product | barrier (eV) |
|---|---|
| C=C(C#N)/C=C(C)\C(N)=N\C | 1.68 |
| CC1=C([NH-])[NH+](C)C2(C#N)CC12 | 2.81 |
| C=N/C(N)=C(/C)C1CC1=C=N | 3.21 |